Computed reactant, transition state and product (electronic energies, gas phase; ±0.6 kcal/mol)

CC1=CC(OC#N)C1 → CC1(N=C=O)C=CC1 ([3,3] sigmatropic shift)

Reactant (Å):
C -0.669 1.825 1.086
C -0.053 0.760 0.260
C 0.085 0.538 -1.058
C 0.940 -0.674 -0.852
O 0.466 -1.938 -1.422
C -0.765 -2.206 -1.151
N -1.870 -2.470 -0.911
C 0.714 -0.485 0.670
H -1.173 2.562 0.466
H -1.390 1.395 1.779
H 0.093 2.330 1.682
H -0.241 1.056 -1.948
H 1.969 -0.630 -1.193
H 1.614 -0.339 1.267
H 0.101 -1.270 1.114

Transition state (Å), 21.3 kcal/mol above it:
C -1.101 1.335 0.952
C -0.113 0.544 0.192
C 0.489 0.671 -1.056
C 1.344 -0.403 -0.812
O 0.184 -2.042 -1.421
C -0.868 -1.674 -0.923
N -1.750 -1.115 -0.357
C 0.942 -0.465 0.659
H -1.820 1.806 0.288
H -1.630 0.706 1.662
H -0.564 2.111 1.504
H 0.262 1.258 -1.930
H 2.180 -0.822 -1.348
H 1.683 -0.036 1.333
H 0.585 -1.416 1.041

Product (Å), at -21.9 kcal/mol:
C -1.046 1.194 0.844
C -0.322 0.138 0.038
C 0.558 0.647 -1.090
C 1.691 0.218 -0.523
O -1.261 -2.924 -1.561
C -1.200 -1.912 -0.974
N -1.274 -0.890 -0.341
C 1.006 -0.400 0.677
H -1.813 1.673 0.238
H -1.524 0.742 1.711
H -0.340 1.951 1.179
H 0.315 1.179 -1.998
H 2.732 0.294 -0.800
H 1.249 0.030 1.650
H 1.051 -1.486 0.737

Changing bonds at start, saddle and product (Å; atoms numbered as listed): C4–O5 1.47, 2.10, 4.43; C2–N7 3.89, 2.39, 1.45


CO[C@@](C)(C#CCl)[C@@H](C)O → C=O.CC(=C=CCl)C(C)O (loss of formaldehyde)

Reactant (Å):
C -1.048 0.313 -1.890
O -1.165 -0.344 -0.640
C 0.034 -0.597 0.105
C -0.033 -2.050 0.556
C 1.259 -0.384 -0.676
C 2.291 -0.227 -1.278
Cl 3.681 -0.007 -2.115
C 0.009 0.350 1.329
C 0.166 1.814 0.963
O -1.197 0.142 2.039
H -0.523 1.265 -1.810
H -2.066 0.492 -2.225
H -0.532 -0.313 -2.619
H 0.832 -2.296 1.171
H -0.938 -2.199 1.139
H -0.047 -2.703 -0.314
H 0.811 0.045 2.002
H 1.120 2.008 0.477
H -0.640 2.123 0.296
H 0.100 2.414 1.868
H -1.904 0.225 1.390

Transition state (Å), 41.6 kcal/mol above it:
C -1.083 0.329 -1.865
O -1.213 -0.117 -0.650
C 0.258 -0.675 0.324
C -0.178 -2.082 0.625
C 1.301 -0.491 -0.564
C 1.434 -0.071 -1.749
Cl 2.550 0.248 -2.963
C 0.134 0.308 1.488
C 0.544 1.722 1.128
O -1.173 0.266 2.021
H -1.212 1.404 -2.020
H -1.460 -0.313 -2.665
H 0.206 0.242 -2.148
H 0.504 -2.521 1.353
H -1.177 -2.071 1.050
H -0.164 -2.686 -0.278
H 0.784 -0.071 2.281
H 1.587 1.766 0.818
H -0.075 2.098 0.313
H 0.403 2.362 1.995
H -1.760 0.426 1.274

Product (Å), at -3.2 kcal/mol:
C -2.414 0.531 -1.451
O -2.762 0.331 -0.313
C 0.623 -0.741 0.306
C 0.404 -2.185 0.664
C 1.031 -0.376 -0.885
C 1.479 -0.010 -2.054
Cl 3.180 0.151 -2.387
C 0.353 0.272 1.407
C 0.563 1.710 0.982
O -0.935 0.066 1.957
H -1.371 0.776 -1.697
H -3.129 0.473 -2.282
H 0.856 0.220 -2.905
H 1.028 -2.448 1.519
H -0.631 -2.339 0.962
H 0.648 -2.841 -0.166
H 1.044 0.034 2.220
H 1.580 1.874 0.629
H -0.122 1.977 0.175
H 0.368 2.366 1.827
H -1.583 0.233 1.260

Changing bonds at start, saddle and product (Å; atoms numbered as listed): C1–H13 1.09, 1.32, 3.59; O2–C3 1.44, 1.85, 3.60; C6–H13 3.13, 1.33, 1.08